[1,2] shift of a group, calculated (gas phase, no zero-point energy; closed-shell steps only)

reaction energy, barrier in kcal/mol
- O=C1OB(S)C(O)N1O → O=C1O[B-](O)(S)C=[N+]1O: -12.8 ± 0.6, 16.8 ± 0.6
- CC(O)(F)BO → CC(=[OH+])[BH-](O)F: 7.4 ± 0.4, 13.3 ± 0.4
- NCCC(S)SCO → NCC[CH-][SH+]SCO: 37.1 ± 0.6, 70.0 ± 2.1
- C[C@H]1SS[C@@H]1C=O → CC1C(C=O)S1=S: 10.2 ± 0.5, 33.9 ± 2.1
- O=C/C=C1/OC(Cl)S1 → O=C/C=C1/O[CH-][S+]1Cl: 46.5 ± 0.6, 58.2 ± 0.6
- C=C(C#N)CCl → [C-]#[N+]C(=C)CCl: 21.7 ± 0.4, 59.4 ± 0.4